Easiest reactions found, calculated (electronic energies, gas phase; products apart; closed-shell steps only)

C/C=C(C)/C(=C(\C)Cl)C(C)P

| product | barrier (kcal/mol) | reaction energy (kcal/mol) |
|---|---|---|
| CC1=C([C@H](C)P)[C@@](C)(Cl)[C@@H]1C | 35.3 ± 0.8 | 0.1 ± 0.8 |
| C/C=C(\C)[C@]1([C@@H](C)Cl)P[C@H]1C | 64.1 ± 0.8 | -3.3 ± 0.8 |
| C=C(Cl)[C@]1([C@H](C)P)[C@@H](C)[C@H]1C | 70.6 ± 2.1 | 11.0 ± 0.8 |
| CC1=C([C@H](C)P)[C@H](Cl)C[C@@H]1C | 84.2 ± 2.1 | -18.2 ± 0.8 |

CCN(C)[C@H](F)[C@]1(OC)CO1

| product | barrier (kcal/mol) | reaction energy (kcal/mol) |
|---|---|---|
| CCN(C)/C(F)=C(\CO)OC | 58.6 ± 0.8 | -2.8 ± 0.8 |
| CCN(C)C(F)C(=O)COC | 65.9 ± 0.8 | -13.2 ± 0.8 |
| CCN1CO[C@](C)(OC)[C@H]1F | 72.1 ± 0.8 | -29.7 ± 0.8 |

CC[SiH2]/C(C)=N\C=O

| product | barrier (kcal/mol) | reaction energy (kcal/mol) |
|---|---|---|
| CC[Si@H]1OC=N[C@H]1C | 27.2 ± 0.6 | -37.8 ± 0.6 |
| CC/[SiH]=C(C)\N=C/O | 43.7 ± 0.6 | 24.2 ± 0.6 |
| CC[SiH]1OCN=C1C | 53.5 ± 0.6 | -35.9 ± 0.6 |

CCN(C)C1(F)CNC1

| product | barrier (kcal/mol) | reaction energy (kcal/mol) |
|---|---|---|
| C=C(F)N(C)CC.C=N | 65.0 ± 2.1 | 13.6 ± 0.6 |
| CCN(C)C(C)(F)C=N | 72.7 ± 2.1 | -12.5 ± 0.6 |
| CCNC.FC1=CNC1 | 78.6 ± 0.6 | 35.0 ± 0.6 |
| CCN=C1CNC1.CF | 88.7 ± 0.6 | 21.3 ± 0.6 |